Loss of carbon dioxide, calculated (gas phase, no zero-point energy; products apart; closed-shell steps only; machine-learned potential, ±0.03 eV)

reaction energy, barrier in eV
O=C(O)[C@@H]1C[C@@H]1Br | BrC1CC1.O=C=O | -0.21 | 3.21
CC1(OC=O)C=C1SN | CC1=C(SN)C1.O=C=O | -0.60 | 1.68
Nc1nc(=O)[nH]cc1C(=O)O | Nc1cc[nH]c(=O)n1.O=C=O | 0.11 | 2.96
CC1(OC=O)C=C1SN | CC1=CC1SN.O=C=O | -0.52 | 1.85